Calculated reactions (gas phase, no zero-point energy; reactants and products apart; closed-shell steps only)

ClC1([OH:3])OCO1.N#CO[C:1](F)=[O:2]>>N#CO[C:1](F)([OH:2])[O:3]C1(Cl)OCO1
broken O3–H4; formed C1–O3, O2–H4
activation energy 180 ± 4 kJ/mol, reaction energy -14 ± 4 kJ/mol

ClC1([OH:3])OCO1.O=C(F)O[C:2]#[N:1]>>O=C(F)O[C:2](=[NH:1])[O:3]C1(Cl)OCO1
broken O3–H4; formed N1–H4, C2–O3
activation energy 187 ± 4 kJ/mol, reaction energy -103 ± 4 kJ/mol

C[C@@H]1CN[O:1][C@@:2]1(CCl)[SH:3]>>CC(CN[OH:1])[C:2](CCl)=[S:3]
broken O1–C2, S3–H4; formed O1–H4
activation energy 155 ± 3 kJ/mol, reaction energy 41 ± 3 kJ/mol

C[C@@H]1CNO[C@:1]1([SH:2])[CH2:3]Cl>>CC1CNO/[C:1]1=[CH:3]\Cl.[SH2:2]
broken C1–S2, C3–H4; formed S2–H4
activation energy 224 ± 3 kJ/mol, reaction energy 88 ± 3 kJ/mol

C[C@@H]1C[NH:1][O:2][C@@:3]1(CCl)[SH:4]>>CC(C[NH:1][SH:4])[C:3](CCl)=[O:2]
broken N1–O2, C3–S4; formed N1–S4
activation energy 253 ± 9 kJ/mol, reaction energy -97 ± 3 kJ/mol

C[C@@H:1]1[CH2:2][NH:3][O:4][C@:5]1(S)CCl>>C/[CH:1]=[CH:2]/[NH2:3].S[C:5](CCl)=[O:4]
broken C1–C5, C2–H6, N3–O4; formed N3–H6
activation energy 259 ± 3 kJ/mol, reaction energy -72 ± 3 kJ/mol

C[C@@H]1CN[O:1][C@:2]1(S)[CH2:3]Cl>>CC(CN[OH:1])/[C:2](S)=[CH:3]/Cl
broken O1–C2, C3–H4; formed O1–H4
activation energy 264 ± 3 kJ/mol, reaction energy 43 ± 3 kJ/mol

C[SiH2]/[C:1](C)=C(O)/N=C\[NH2:2]>>C[SiH2][CH:1](C)/C(O)=N\C=[NH:2]
broken N2–H3; formed C1–H3
activation energy 106 ± 3 kJ/mol, reaction energy -12 ± 3 kJ/mol

C[SiH2]/C(C)=C([OH:1])/[N:2]=C\N>>C[SiH2]/C(C)=C(\[O-:1])[NH:2]C=[NH2+]
broken O1–H3; formed N2–H3
activation energy 159 ± 3 kJ/mol, reaction energy 30 ± 3 kJ/mol

C[SiH2]/C(C)=[C:1](/N=C\[NH2:3])[OH:2]>>C[SiH2]C(C)=[C:1]=NC=[NH:3].[OH2:2]
broken C1–O2, N3–H4; formed O2–H4
activation energy 170 ± 3 kJ/mol, reaction energy 112 ± 3 kJ/mol

C[SiH2]/C(=C(O)/N=[CH:2]\N)[CH3:1]>>C[SiH2]C(/C(O)=N\[CH2:2]N)=[CH2:1]
broken C1–H3; formed C2–H3
activation energy 178 ± 3 kJ/mol, reaction energy 33 ± 3 kJ/mol

N#CC(=O)[C@:1]12[O:2][C@H:3]1[C:4]2=O>>N#CC(=O)[C:1](=[O:2])[CH:3]=[C:4]=O
broken C1–C4, O2–C3
activation energy 114 ± 3 kJ/mol, reaction energy -288 ± 3 kJ/mol

N#CC(=O)[C@:1]12[O:2][C@H:3]1[C:4]2=O>>N#CC(=O)[C:1]([CH:3]=[O:2])=[C:4]=O
broken C1–O2, C3–C4
activation energy 120 ± 3 kJ/mol, reaction energy -294 ± 3 kJ/mol

N#CC(=[O:1])[C@:2]12O[C@H:3]1[C:4]2=O>>N#C/C([OH:1])=[C:2]1\O[C:3]1=[C:4]=O
broken C2–C4, C3–H5; formed O1–H5
activation energy 221 ± 3 kJ/mol, reaction energy 18 ± 3 kJ/mol

CC/C(=C(\C)[CH2:2][CH3:1])[PH2:3]>>CCC(C(C)=[CH2:2])=[PH:3].[CH4:1]
broken C1–C2, P3–H4; formed C1–H4
activation energy 317 ± 2 kJ/mol, reaction energy 64 ± 2 kJ/mol

S=[C:1]=NOC1CN=C[NH:2]1>>[S-][C:1]1=NOC2CN=C[NH+:2]21
formed C1–N2
activation energy 62 ± 3 kJ/mol, reaction energy 58 ± 3 kJ/mol

S=C=N[O:1][CH:2]1NC=N[CH2:3]1>>S=C=N[OH:1].c1n[cH:3][cH:2][nH]1
broken O1–C2, C3–H4; formed O1–H4
activation energy 183 ± 3 kJ/mol, reaction energy 6 ± 3 kJ/mol

S=[C:1]=N[O:2][CH:3]1CN=C[NH:4]1>>C1=NC[CH:3]=[N:4]1.S=[CH:1]N=[O:2]
broken O2–C3, N4–H5; formed C1–H5
activation energy 237 ± 3 kJ/mol, reaction energy 162 ± 9 kJ/mol

S=[C:1]=[N:2]OC1C[N:3]=C[NH:4]1>>S=[C:1]1[NH:2]OC2C[N:3]1C=[N:4]2
broken N4–H5; formed C1–N3, N2–H5
activation energy 256 ± 3 kJ/mol, reaction energy 31 ± 3 kJ/mol